Reactions found by calculation (gas phase, electronic energies; from a machine-learned potential)

CS[CH:1]1[S:2][N:3]1O → CS/[C:1]([SH:2])=[N:3]\O (rearrangement): broken C1–H4, S2–N3; formed S2–H4; barrier 34.0 ± 2.0 kcal/mol, energy change -22.2 ± 0.4 kcal/mol

CSC1[S:1][N:2]1[OH:3] → CSC([SH:1])[N:2]=[O:3] (rearrangement): broken S1–N2, O3–H4; formed S1–H4; barrier 34.2 ± 2.0 kcal/mol, energy change -4.6 ± 0.4 kcal/mol

CS[CH:1]1[S:2][N:3]1[OH:4] → CS[CH:1]([N:3]=[S:2])[OH:4] (rearrangement): broken C1–S2, N3–O4; formed C1–O4; barrier 39.0 ± 0.5 kcal/mol, energy change -24.8 ± 2.0 kcal/mol